Calculated reactions, lowest barriers found (gas phase, electronic energies; products apart; closed-shell steps only)

Start: C=C(/N=C(/C)O)C(C)C

| product | barrier (kcal/mol) | reaction energy (kcal/mol) | kind |
|---|---|---|---|
| CC(=O)/N=C(\C)C(C)C | 24.6 ± 0.6 | -7.7 ± 0.6 | [1,5] hydrogen shift |

Start: C/N=C1/OON1C

| product | barrier (kcal/mol) | reaction energy (kcal/mol) | kind |
|---|---|---|---|
| CN=C=O.CN=O | 10.6 ± 2.1 | -57.0 ± 0.5 | retro-[2+2] cycloaddition |

Start: C=CC(Cl)(CCON)C(C)C

| product | barrier (kcal/mol) | reaction energy (kcal/mol) | kind |
|---|---|---|---|
| C=CC(CCON)=C(C)C.Cl | 49.0 ± 0.8 | 13.6 ± 0.8 | loss of hydrogen chloride |
| C/C=C(\Cl)CCON.C=CC | 59.9 ± 0.8 | 20.4 ± 0.8 | loss of propene |
| C=CC(Cl)(C=C)C(C)C.NO | 68.0 ± 0.8 | 16.4 ± 0.8 |  |
| C=CC(Cl)(CC=O)C(C)C.N | 70.6 ± 0.8 | -33.2 ± 0.8 | loss of ammonia |
| C[C@H]1CCC[C@]1(Cl)CCON | 104.2 ± 0.8 | -20.2 ± 0.8 |  |

Start: CC(C)(C)C1C=CC=CC1=O

| product | barrier (kcal/mol) | reaction energy (kcal/mol) | kind |
|---|---|---|---|
| C=C(C)C.Oc1ccccc1 | 38.2 ± 0.5 | 3.6 ± 0.5 |  |
| CC(C)(C)C1=CC=CCC1=O | 41.2 ± 0.5 | -1.5 ± 0.4 | [1,5] hydrogen shift |
| CC(C)(C)c1ccccc1O | 56.9 ± 0.4 | -18.2 ± 0.5 | hydrogen shift |
| CC1(C)C[C@H]2C=C[C@@H]1C(=O)C2 | 65.7 ± 2.1 | -9.0 ± 0.4 |  |
| CC(C)(C)C1C=CC=C=C1O | 70.2 ± 0.5 | 51.0 ± 0.4 | [1,3] hydrogen shift |